Computed activation energies (electronic energies, gas phase; from a machine-learned potential, ±0.01 eV)

Reactions of CCC1OC1=O
1. CCC=O.[C-]#[O+]; activation energy 1.26 eV
2. C=CC.O=C=O; activation energy 1.79 eV
3. C/C=C\C(=O)O; activation energy 1.84 eV